Lowest calculated barriers found (gas phase, no zero-point energy; relative to the pair in contact; products in contact; machine-learned potential, ±0.9 kcal/mol)

reaction, reaction energy, barrier (kcal/mol)
C=[N+]([O-])[O-].O=C1C=C(CO)C(=O)N1>>O=C1NC([O-])=C(CO)C1C[N+](=O)[O-]  -7.7  9.8
C=[N+]([O-])[O-].O=C1C=C(CO)C(=O)N1>>C=[N+]([O-])OC1(CO)C=C([O-])NC1=O  17.3  20.7
C=[N+]([O-])[O-].O=C1C=C(CO)C(=O)N1>>C[N+](=O)[O-].O=C1NC([O-])=C=C1CO  24.4  31.4
C=[N+]([O-])[O-].O=C1C=C(CO)C(=O)N1>>C=C1C=C([O-])NC1=O.O=[N+]([O-])CO  -2.8  61.0